Isomers by computed energy, kcal/mol (electronic energies, gas phase; best shapes found; from a machine-learned potential, ±0.5 kcal/mol)

isomer,energy
CN[C@@H]1CC[C@@](C)(O)C1,0.0
CCC(CC(C)=O)NC,2.3
C=C(C)OC(CC)NC,14.2

isomer,energy
CC1OC(=O)CS1,0.0
O=CCC(=O)CS,17.9
C=COC(=O)CS,18.6
C=CO/C(O)=C\S,44.4